Easiest computed reactions found for FC1CO1, by partner (electronic energies, gas phase; relative to the pair in contact; ±0.5 kcal/mol)

barrier and reaction energy in kcal/mol
methoxymethyl cation → C/[O+]=C\OC(C)F   39.5   -48.7
nitronium → O=[N+]1OCC(F)O1   24.3   -14.3
bromide → [O-]C(F)CBr   12.5   3.5
cyanomethanide → N#CCCC([O-])F   7.0   -57.2
chloride → [O-]C(F)CCl   11.3   -2.2